Isomers, calculated energies in kcal/mol (electronic energies, gas phase; best shapes found; from a machine-learned potential, ±0.6 kcal/mol)

N/C(=C\C=O)C[SiH3] < N=C(/C=C/O)C[SiH3] < NC(=C=CO)C[SiH3] < [NH3+]C(=C=C[O-])C[SiH3]
0.0, 15.2, 35.6, 69.6

COC(=O)COP(=O)(O)OC < COP(=O)(OC)OCC(=O)O < COC1(O)COP(=O)(OC)O1 < CO/C(O)=C/OP(=O)(O)OC
0.0, 5.1, 15.4, 31.5